Calculated reactions and barriers (gas phase, no zero-point energy; reactants and products apart; closed-shell steps only; machine-learned potential)

C1CO[N:3]=[CH:2]O1.CC(=O)SN[OH:1] → CC(=O)SN[O:1][CH:2]1OCCO[NH:3]1 (addition): broken O1-H4; formed O1-C2, H4-N3; reaction energy -9.1 ± 0.8 kcal/mol, Ea = 41.3 ± 0.9 kcal/mol

---

ClC1=[CH:1]CCC=[N:2][S:3]1 → ClC([CH:1]1CCC=[N:2]1)=[S:3] ([1,3] shift of a group): broken N2-S3; formed C1-N2; reaction energy -11.3 ± 0.6 kcal/mol, Ea = 46.2 ± 2.1 kcal/mol

ClC1=C[CH2:1][CH2:2]C=NS1 → ClC(C=[CH2:1])=S=NC=[CH2:2] (ring opening): broken C1-C2; reaction energy 35.7 ± 0.6 kcal/mol, Ea = 56.6 ± 0.6 kcal/mol

Cl[C:1]1=[CH:2]C[CH2:3]C=[N:4]S1 → Cl[C:1]12S[N:4]1C=[CH:3]C[CH2:2]2 (rearrangement): broken C3-H5; formed C1-N4, C2-H5; reaction energy 7.2 ± 0.6 kcal/mol, Ea = 67.3 ± 0.6 kcal/mol

Cl[C:1]1=[CH:2]CCC=N[S:3]1 → Cl[CH:1]1[C-:2]2CCC=N[S+:3]12 (rearrangement): broken C2-H4; formed C1-H4, C2-S3; reaction energy 51.5 ± 0.6 kcal/mol, Ea = 77.2 ± 0.6 kcal/mol

---

CC1CC(C)(C)[O:1][CH2:2][NH:3]1 → CC(CC(C)(C)[OH:1])[N:3]=[CH2:2] (rearrangement): broken O1-C2, N3-H4; formed O1-H4; reaction energy 11.1 ± 0.6 kcal/mol, Ea = 65.8 ± 0.6 kcal/mol

CC1CC(C)(C)[O:1][CH2:2]N1 → CC(CC(C)(C)[OH:1])N[CH:2] (rearrangement): broken O1-C2, C2-H3; formed O1-H3; reaction energy 45.2 ± 0.7 kcal/mol, Ea = 66.4 ± 0.7 kcal/mol

CC1(C)C[CH:2]([CH3:1])[NH:3]CO1 → CC(C)(C[CH:2]=[CH2:1])OC[NH2:3] (rearrangement): broken C1-H4, C2-N3; formed N3-H4; reaction energy 22.5 ± 0.6 kcal/mol, Ea = 75.0 ± 0.7 kcal/mol

CC1(C)OC[NH:3][CH:1](C)[CH2:2]1 → CC(C)(OC/[N:3]=[CH:1]/C)[CH3:2] (rearrangement): broken C1-C2, N3-H4; formed C2-H4; reaction energy 16.3 ± 0.6 kcal/mol, Ea = 109.2 ± 0.6 kcal/mol

CC1NCO[C:2](C)([CH3:3])[CH2:1]1 → C[C@@H]1NCO[C@@H:2](C)[CH2:3][CH2:1]1 (rearrangement): broken C1-C2, C3-H4; formed C1-C3, C2-H4; reaction energy 6.9 ± 0.6 kcal/mol, Ea = 138.6 ± 2.1 kcal/mol

---

C1C[C:3]([O:2][NH2:1])([OH:4])S1 → C1C[C:3](=[O:4])S1.[NH3+:1][O-:2] (fragmentation): broken O2-C3, O4-H5; formed N1-H5; reaction energy 28.1 ± 0.5 kcal/mol, Ea = 20.4 ± 0.5 kcal/mol

NO[C:1]1([OH:2])CC[S:3]1 → NO[C:1](CC[SH:3])=[O:2] (rearrangement): broken C1-S3, O2-H4; formed S3-H4; reaction energy -18.6 ± 0.5 kcal/mol, Ea = 29.2 ± 0.5 kcal/mol

NO[C:1]1(O)[CH2:2][CH2:3][S:4]1 → NO[C:1](O)=[CH2:2].[CH2:3]=[S:4] (retro-[2+2] cycloaddition): broken C1-S4, C2-C3; reaction energy 34.0 ± 0.5 kcal/mol, Ea = 39.7 ± 0.5 kcal/mol

NO[C:1]1(O)[CH2:2][CH2:3][S:4]1 → NO[C:1](O)=[S:4].[CH2:2]=[CH2:3] (retro-[2+2] cycloaddition): broken C1-C2, C3-S4; reaction energy 14.4 ± 0.5 kcal/mol, Ea = 64.8 ± 0.5 kcal/mol

NO[C:1]1([OH:2])SC[CH2:3]1 → NO[C:1](SC[CH3:3])=[O:2] (rearrangement): broken C1-C3, O2-H4; formed C3-H4; reaction energy -19.4 ± 0.5 kcal/mol, Ea = 76.0 ± 0.5 kcal/mol